Lowest calculated barriers found (gas phase, no zero-point energy; reactants and products apart; closed-shell steps only)

Reactions of C[Si](C)(C)C#N.P
- C[Si](C)(C)C(=N)P: barrier 51.8 ± 0.6 kcal/mol   ΔE = 6.9 ± 0.5 kcal/mol  (addition)
- C[Si](C)(C#N)CP.[H][H]: barrier 106.8 ± 0.6 kcal/mol   ΔE = 12.3 ± 0.5 kcal/mol

---

Reactions of O=NCCC(S)C=C=S
- O=N[C@@H]1C(=S)CC[C@@H]1S: barrier 42.3 ± 0.7 kcal/mol   ΔE = -19.5 ± 0.6 kcal/mol
- O=NCCC([S-])CC#[S+]: barrier 44.9 ± 0.7 kcal/mol   ΔE = 38.2 ± 2.1 kcal/mol  ([1,3] hydrogen shift)
- ON1CCC(C=C=S)S1: barrier 46.5 ± 2.1 kcal/mol   ΔE = -13.7 ± 0.6 kcal/mol
- C#CS.O=NCCC=S: barrier 51.8 ± 0.6 kcal/mol   ΔE = 38.8 ± 0.6 kcal/mol
- O=NCCC1CC(=S)S1: barrier 54.1 ± 0.6 kcal/mol   ΔE = -16.7 ± 0.6 kcal/mol
- CCN=O.S=C=CC=S: barrier 82.8 ± 0.6 kcal/mol   ΔE = 14.2 ± 0.6 kcal/mol

---

Reactions of OC1=C(Br)OCOC1
- C=C(O)C(=O)Br.C=O: barrier 35.5 ± 0.6 kcal/mol   ΔE = 3.6 ± 0.6 kcal/mol  (retro-[4+2] cycloaddition)
- O=C1COCOC1Br: barrier 69.4 ± 0.6 kcal/mol   ΔE = -9.6 ± 0.6 kcal/mol
- O/C(Br)=C1\COCO1: barrier 126.7 ± 0.6 kcal/mol   ΔE = 4.9 ± 0.6 kcal/mol

---

Reactions of O=CN1CN[C@H]2C[C@@H]1C2
- C=CNCN(C=C)C=O: barrier 57.5 ± 2.1 kcal/mol   ΔE = 2.4 ± 0.6 kcal/mol
- C=[NH+][C@H]1C[C@@H](/N=C/[O-])C1: barrier 62.9 ± 0.6 kcal/mol   ΔE = 55.8 ± 0.7 kcal/mol  (ring opening)
- C=N[C@H]1C[C@@H](NC=O)C1: barrier 63.1 ± 0.6 kcal/mol   ΔE = 3.5 ± 0.6 kcal/mol
- O=CN1C[NH2+][C@@H]2[CH-][C@H]1C2: barrier 74.1 ± 0.6 kcal/mol   ΔE = 71.7 ± 0.6 kcal/mol  (hydrogen shift)
- O=CCC1CC=NCN1: barrier 79.0 ± 0.7 kcal/mol   ΔE = -1.6 ± 0.7 kcal/mol
- O/C=N\CNC1C=CC1: barrier 80.7 ± 0.7 kcal/mol   ΔE = 23.6 ± 0.6 kcal/mol